Computed reactions, easiest found (gas phase, no zero-point energy; products apart; ±0.6 kcal/mol)

CC1(C)NNC=CO1

| product | reaction energy (kcal/mol) | barrier (kcal/mol) |
|---|---|---|
| CC(C)=N.N=CC=O | -1.5 | 31.6 |
| C=C(C)NNCC=O | +8.6 | 43.9 |
| CC(C)=NNCC=O | -1.3 | 48.2 |
| C=C(C)O/C=C\NN | +20.6 | 77.2 |
| C/N=C(\C)O/C=C\N | -10.3 | 81.0 |